Calculated relative energies of isomers, kcal/mol (electronic energies, gas phase; best shapes found; ±0.6 kcal/mol)

| isomer | energy |
|---|---|
| C=C(C#CN)C(C)(C)Br | 0.0 |
| CC(C)(C)C(Br)=C=C=N | 1.7 |
| C=C(C)CC(Br)=C=CN | 2.1 |
| CC1(C)CC1(Br)C#CN | 10.7 |
| CC1(C)CC1=C=C(N)Br | 17.2 |

| isomer | energy |
|---|---|
| CC(=N)/C=N/C=C\C(=O)C=O | 0.0 |
| CC(=N)C(C=O)/N=C\C=C=O | 0.6 |
| CC(=N)/C(C=O)=N/C=C\C=O | 1.7 |
| CC1=N[C@H](O)[C@H]1/N=C\C=C=O | 12.3 |

| isomer | energy |
|---|---|
| C=C/C(=C/CCO)N=O | 0.0 |
| C=C/C(=C/OCC)N=O | 3.9 |
| C/C=C(/N=O)C1CCO1 | 6.8 |
| C=C/C(=N/[O-])C1CC[OH+]1 | 51.4 |

| isomer | energy |
|---|---|
| C[BH2-]O[P+](O)(O)OCCOC | 0.0 |
| C[BH2-][O+]1CCOP1(O)(O)OC | 11.1 |
| C[BH2-][O+](C)P1(O)(O)OCCO1 | 17.7 |
| C[BH2-]OP(=O)(O)[OH+]CCOC | 23.8 |
| C[BH2-][OH+]P1(O)(O)OC1COC | 50.0 |

| isomer | energy |
|---|---|
| CC1=CC(=O)CC1Cl | 0.0 |
| CC1=C(Cl)CC(O)=C1 | 13.9 |
| CC1=CC(O)=CC1Cl | 15.0 |
| C/C(Cl)=C(/C)C=C=O | 25.2 |
| C=C(C)C(Cl)C=C=O | 30.0 |
| CC1=C=C(O)CC1Cl | 61.3 |

| isomer | energy |
|---|---|
| CC1=C(O)CC(F)O1 | 0.0 |
| CC(=O)[C@]1(O)C[C@H]1F | 13.5 |
| CC(=C=O)OC(C)F | 18.4 |
| C=C=C(O)CC(O)F | 22.4 |
| CC1=C(O)[CH-]C(F)[OH+]1 | 74.1 |